Calculated relative energies of isomers, kJ/mol (gas phase, no zero-point energy; best shapes found; from a machine-learned potential)

CCCc1ccco1  0
C=C=CC(=O)CCC  108 ± 1
C#CCC(=O)CCC  126 ± 1
C#C/C=C(/O)CCC  149 ± 1
CCCC1C=C=CO1  300 ± 1

CCC(C=O)CBr  0
CCC/C(Br)=C/O  18 ± 2
CC/C(=C/O)CBr  22 ± 2
OCC1(CBr)CC1  62 ± 2

CC1COC(=N)C1  0
CC(O)CCC#N  7 ± 2
CC(CO)CC#N  13 ± 2
[C-]#[N+]C(C)(C)CO  93 ± 2
CC(C=C=N)CO  128 ± 2
OCC1C[C]NC1  186 ± 2

CC(O)CCl  0
CC(Cl)CO  3 ± 1
OCCCCl  17 ± 1

C=CN1C=C(CC)NN=C1C  0
C=CN1C=C(CC)N=NC1C  40 ± 3
C=CN1[C@H]2/C(=C\C)NN[C@]21C  111 ± 3

CP(C)C(CO)Cc1ccccc1  0
CP(C)[C@H]1CO[C@]2(C=CC=CC2)C1  94 ± 4
CP(C)[C@H]1CO[C@H]2C=CC=C[C@@H]2C1  95 ± 4